Lowest calculated barriers found (gas phase, no zero-point energy; reactants and products apart; machine-learned potential, ±2 kJ/mol)

Start: CC(N)(O)C#N.CC(N)/C=C/S
→ C[C@@H](N)[C@H](C=S)/N=C/[C@@](C)(N)O: Ea = 143 kJ/mol, reaction energy -34 kJ/mol  (addition)
→ C/C(N)=C\[C@@H](S)C(=N)[C@](C)(N)O: Ea = 151 kJ/mol, reaction energy -65 kJ/mol  (addition)

Start: CBCC(C)(C)C
→ C=C(C)C.CBC: Ea = 172 kJ/mol, reaction energy 87 kJ/mol
→ CB1CC(C)(C)C1.[H][H]: Ea = 196 kJ/mol, reaction energy 130 kJ/mol  (loss of hydrogen)
→ B=CC(C)(C)C.C: Ea = 250 kJ/mol, reaction energy 194 kJ/mol  (loss of methane)
→ BC.CC1(C)CC1: Ea = 300 kJ/mol, reaction energy 168 kJ/mol